Calculated reactions, lowest barriers found (electronic energies, gas phase; reactants and products apart; ±0.03 eV)

From CC(C)C1=NC(O)C1

| product | barrier (eV) | reaction energy (eV) | kind |
|---|---|---|---|
| C=C(/N=C/O)C(C)C | 1.10 | -0.52 | ring opening |
| CC(C)C(=N)CC=O | 2.41 | -0.54 |  |
| C=CO.CC(C)C#N | 2.82 | 0.01 | retro-[2+2] cycloaddition |
| CC(C)=C1CC(O)N1 | 3.43 | 0.00 | [1,3] hydrogen shift |

From C=CC/C=C/O.N=CC(O)=S

| product | barrier (eV) | reaction energy (eV) | kind |
|---|---|---|---|
| C=CC[C@@H](C=O)[C@H](N)C(O)=S | 0.73 | -1.15 | addition |
| C=C/C=C\[C@@H](O)S[C@H](O)C=N | 1.23 | -0.42 | addition |
| C=CC/C=C/OC(=S)C=N.O | 2.22 | 0.10 |  |